Computed barriers for different R in [R]C=C=C with phosphaethene (addition) (electronic energies, gas phase; relative to separate molecules; lowest routes found; ±0.5 kcal/mol)

R = mercapto: C=C=CS.C=P → PCCC#CS

barrier, reaction energy (kcal/mol)
chloromethyl: 21, -25
phenoxy: 23, -20
bromo: 23, -21
aminomethyl: 20, -26
oxiranyl: 21, -24
amino: 21, -24
dihydroxyboryl: 20, -28
carboxymethyl: 21, -25
mercapto: 21, -25